Calculated barriers (electronic energies, gas phase; relative to separate molecules; closed-shell steps only)

{"reactant": "CC#CCOC1CC1", "reactions_kj_mol": [{"product": "C=C=C(C)CCC=O", "barrier": 220, "error": 1}, {"product": "C=C=CC.O=C1CC1", "barrier": 241, "error": 1}, {"product": "C=C(C)OCC#CC", "barrier": 296, "error": 2}, {"product": "CC#CCO/C=C/C", "barrier": 299, "error": 2}, {"product": "C=C=C=C.OC1CC1", "barrier": 304, "error": 1}, {"product": "CC#C[CH-]/[O+]=C/CC", "barrier": 307, "error": 2}]}

{"reactant": "C[C@@H]1C=C(N)[C@H]1C", "reactions_kj_mol": [{"product": "C/C=C(N)/C=C/C", "barrier": 141, "error": 2, "type": "ring opening"}, {"product": "C[C@@H]1CC(=N)[C@H]1C", "barrier": 327, "error": 2, "type": "[1,3] hydrogen shift"}, {"product": "CCC(C)C=C=N", "barrier": 386, "error": 2}]}

{"reactant": "B/C=C/[C@@H]1N(C)[C@]1(C#C)OC", "reactions_kj_mol": [{"product": "[BH2-]=C/C=C/[N+](C)=C(\\C#C)OC", "barrier": 108, "error": 3, "type": "ring opening"}, {"product": "B/C=C/C1C(=C=C)N1C.C=O", "barrier": 227, "error": 3, "type": "loss of formaldehyde"}, {"product": "BC/C=C/C(C#C)(N=C)OC", "barrier": 240, "error": 3}, {"product": "B/C=C/C(=N/C)C(=C=C)OC", "barrier": 348, "error": 3}, {"product": "B=C/C=C/C(C#C)(NC)OC", "barrier": 377, "error": 3}]}

{"reactant": "C[C@@H](N)[C@H](C)C(C)(C)C", "reactions_kj_mol": [{"product": "C=CC(C)C(C)(C)C.N", "barrier": 306, "error": 3, "type": "loss of ammonia"}, {"product": "C/C=C(/C)C(C)(C)C.N", "barrier": 321, "error": 3, "type": "loss of ammonia"}, {"product": "C.CC(C=N)C(C)(C)C", "barrier": 349, "error": 9, "type": "loss of methane"}, {"product": "CC=N.CCC(C)(C)C", "barrier": 434, "error": 3}]}

{"reactant": "CCC1(N)CSNN1[SiH3]", "reactions_kj_mol": [{"product": "CCC1(N)CSN[SiH2]N1", "barrier": 246, "error": 3}, {"product": "CCC(=N)CSNN[SiH3]", "barrier": 247, "error": 3}, {"product": "CCC1(N)CS[NH2+]N1[SiH2-]", "barrier": 258, "error": 3, "type": "[1,3] hydrogen shift"}, {"product": "CCC1(N[SiH3])CSNN1", "barrier": 299, "error": 3}, {"product": "CC.N=C1CSNN1[SiH3]", "barrier": 398, "error": 3, "type": "loss of ethane"}]}

{"reactant": "CCCO/C=N\\O", "reactions_kj_mol": [{"product": "CCCO/N=C\\O", "barrier": 250, "error": 2}]}

{"reactant": "O=C(COCCO)C(O)(F)Cl", "reactions_kj_mol": [{"product": "Cl.O=C(F)C(=O)COCCO", "barrier": 146, "error": 3, "type": "loss of hydrogen chloride"}, {"product": "F.O=C(Cl)C(=O)COCCO", "barrier": 207, "error": 3, "type": "loss of hydrogen fluoride"}, {"product": "C=CO.O=C(CO)C(O)(F)Cl", "barrier": 311, "error": 3}, {"product": "O=C(F)Cl.O=CCOCCO", "barrier": 384, "error": 3}, {"product": "C=O.COCC(=O)C(O)(F)Cl", "barrier": 409, "error": 3, "type": "loss of formaldehyde"}]}

{"reactant": "CCC#CN=O.O=C=C=CN1NO1", "reactions_kj_mol": [{"product": "CCC(=C=C=O)C#N.O=CN1NO1", "barrier": 39, "error": 4}]}

{"reactant": "C[C@@]1(N)N[C@H]1C[C@H](Cl)CS", "reactions_kj_mol": [{"product": "CC(=N)[C@@H](N)C[C@H](Cl)CS", "barrier": 200, "error": 3}, {"product": "C/C(N)=[NH+]/[CH-]CC(Cl)CS", "barrier": 228, "error": 3, "type": "ring opening"}, {"product": "C[C@@]1(N)N[C@H]1C/C=C/S.Cl", "barrier": 241, "error": 3, "type": "loss of hydrogen chloride"}, {"product": "CC1=N[C@H]1C[C@H](Cl)CS.N", "barrier": 248, "error": 3, "type": "loss of ammonia"}, {"product": "CC(N)(N)/C=C/C(Cl)CS", "barrier": 294, "error": 3}]}

{"reactant": "CC1(F)C=C2OCC=C21", "reactions_kj_mol": [{"product": "C=C[C@@]12C(=O)[C@@H]1[C@]2(C)F", "barrier": 138, "error": 3, "type": "[3,3] sigmatropic shift"}, {"product": "C/C(F)=C\\C1=C=CCO1", "barrier": 158, "error": 3, "type": "ring opening"}, {"product": "F[C@@]12C[C@@H]1C1=C2CCO1", "barrier": 356, "error": 9}]}

{"reactant": "CC1=C([C@@H](C)Cl)C[C@@H]1O", "reactions_kj_mol": [{"product": "C=C(/C(C)=C/O)C(C)Cl", "barrier": 121, "error": 3, "type": "ring opening"}, {"product": "C/C=C1/CC(O)=C1C.Cl", "barrier": 195, "error": 3, "type": "loss of hydrogen chloride"}, {"product": "C=C1/C(=C\\C)CC1O.Cl", "barrier": 199, "error": 3, "type": "loss of hydrogen chloride"}, {"product": "C=CC1=C(C)C(O)C1.Cl", "barrier": 210, "error": 3, "type": "loss of hydrogen chloride"}, {"product": "C[C@@H](Cl)[C@H]1C[C@@H]2O[C@@]21C", "barrier": 317, "error": 3}, {"product": "C/C(C=O)=C(/C)C(C)Cl", "barrier": 320, "error": 3}, {"product": "C.C=C1/C(=C/Cl)CC1O", "barrier": 341, "error": 9, "type": "loss of methane"}, {"product": "CC1=C(C(C)Cl)C=C1.O", "barrier": 352, "error": 3, "type": "loss of water"}]}

{"reactant": "C=C1CCOC(O)(Cl)N1O", "reactions_kj_mol": [{"product": "C/C(CCOC(=O)Cl)=N\\O", "barrier": 160, "error": 3}, {"product": "C=C(CCO)N(O)C(=O)Cl", "barrier": 226, "error": 3}]}